Computed reactions and their energies (electronic energies, gas phase; products apart; closed-shell steps only; from a machine-learned potential, ±0.5 kcal/mol)

CC1CN=C(N=C=O)N1O
→ CC1C=NC(N=C=O)=N1.O: ΔE -27 kcal/mol
→ CC1=NC(N=C=O)=NC1.O: ΔE -31 kcal/mol
→ CC1CN=C(/N=C\[O-])[N+]1=O: ΔE 51 kcal/mol
→ C[C@@H]1CN[C@]2(N=C=O)ON12: ΔE 10 kcal/mol
→ CC1CN=C2NC(=O)ON21: ΔE -12 kcal/mol


C=N/C=C(/C)CO
→ CC1(CO)C=NC1: ΔE 8 kcal/mol
→ C=C(C)/C=N\CO: ΔE 2 kcal/mol
→ C[C@@H]1C=NC[C@@H]1O: ΔE -17 kcal/mol
→ C=N/C=C/C.C=O: ΔE 22 kcal/mol


C=CC(N)C(C)(C)N
→ C/C=C/N.CC(C)=N: ΔE 13 kcal/mol
→ C[C@@H]1NC(C)(C)[C@H]1N: ΔE 3 kcal/mol
→ C=[C-]C([NH3+])C(C)(C)N: ΔE 64 kcal/mol
→ C[C@@H]1N[C@H]1C(C)(C)N: ΔE 7 kcal/mol
→ C=CCN.CC(C)=N: ΔE 19 kcal/mol
→ C=C.CC(C)(N)C=N: ΔE 20 kcal/mol
→ C[C@@]1(N)CCC[C@H]1N: ΔE -14 kcal/mol


CC(C)C1[CH+]CC1
→ C[C+](C)C1CCC1: ΔE -22 kcal/mol


C#CCc1ccccc1
→ C1=C[C@]23C=C[C@H]1C=C2C3: ΔE 54 kcal/mol
→ C1=C[C@]23C=C[C@@H]1C=C2C3: ΔE 54 kcal/mol
→ C1=CC2=CC=CC2C=C1: ΔE -3 kcal/mol
→ C1=CC1c1ccccc1: ΔE 18 kcal/mol
→ C#C[C@@H]1[C@H]2C=CC=C[C@@H]12: ΔE 35 kcal/mol
→ C#C/C=C1/C=CC=CC1: ΔE 25 kcal/mol
→ C#CC=C1C=CCC=C1: ΔE 22 kcal/mol
→ C#CC1C=CC(=C)C=C1: ΔE 29 kcal/mol
→ C=C=CC1C=C=CC=C1: ΔE 77 kcal/mol
→ C1=C[C@@H]2[C@@]34C[C@@]23[C@H]2[C@@H]1[C@H]24: ΔE 64 kcal/mol
→ C1=C[C@@H]2[C@@]34C[C@]23[C@H]2[C@@H]1[C@H]24: ΔE 64 kcal/mol
→ C1=CC2=CC=CC(C=1)C2: ΔE 65 kcal/mol


C#CCCO
→ C=C=C.C=O: ΔE 20 kcal/mol
→ C#CC=C.O: ΔE 12 kcal/mol
→ C=C=CCO: ΔE 1 kcal/mol
→ OC=C1CC1: ΔE 2 kcal/mol
→ C=C1CCO1: ΔE -7 kcal/mol
→ C#CCC=O.[H][H]: ΔE 27 kcal/mol
→ C#CC.C=O: ΔE 19 kcal/mol


C#CC(C)(C)C
→ C=C1CC1(C)C: ΔE 5 kcal/mol
→ C#C.C=C(C)C: ΔE 27 kcal/mol
→ C#CCC(C)C: ΔE 1 kcal/mol


C#CC(F)F
→ FC=C=CF: ΔE 8 kcal/mol
→ FC1=CC1F: ΔE 20 kcal/mol
→ C=C=C(F)F: ΔE 5 kcal/mol